Lowest calculated barriers found (gas phase, electronic energies; relative to separate molecules; products apart, ions in contact; from a machine-learned potential)

C=C(Br)C(O)F
  C=C(Br)C=O.F   ΔE 9.1 ± 0.4 kcal/mol   activation energy 45.8 ± 0.4 kcal/mol  (loss of hydrogen fluoride)
  C[C@]1(Br)O[C@@H]1F   ΔE 10.9 ± 0.4 kcal/mol   activation energy 67.9 ± 0.4 kcal/mol
  C=C(F)C(O)Br   ΔE 4.6 ± 0.4 kcal/mol   activation energy 70.8 ± 0.4 kcal/mol
  Br.C#CC(O)F   ΔE 35.9 ± 0.5 kcal/mol   activation energy 71.5 ± 0.4 kcal/mol  (loss of hydrogen bromide)
  C[C@]1(Br)O[C@H]1F   ΔE 12.5 ± 0.4 kcal/mol   activation energy 73.0 ± 0.4 kcal/mol
  OC/C(Br)=C\F   ΔE 11.3 ± 0.4 kcal/mol   activation energy 85.0 ± 0.4 kcal/mol  ([1,3] shift of a group)

---

CC(C)C(O)(Br)C(=O)O
  Br.CC(C)C(=O)C(=O)O   ΔE 12.3 ± 0.7 kcal/mol   activation energy 34.4 ± 0.6 kcal/mol  (loss of hydrogen bromide)
  CC(C)C(=O)C(=O)Br.O   ΔE 22.7 ± 0.6 kcal/mol   activation energy 38.8 ± 0.6 kcal/mol  (loss of water)
  Br.CC(C)=C(O)C(=O)O   ΔE 16.8 ± 0.7 kcal/mol   activation energy 42.0 ± 0.6 kcal/mol  (loss of hydrogen bromide)
  C[C@H](Br)[C@@](C)(O)C(=O)O   ΔE -0.7 ± 0.6 kcal/mol   activation energy 65.4 ± 0.7 kcal/mol
  CCC.O=C(O)C(=O)Br   ΔE 20.6 ± 0.6 kcal/mol   activation energy 97.0 ± 0.6 kcal/mol

---

C=C(C)[C@H](O)[C@@H](S)CS
  CC1(C)S[C@@H](CS)[C@H]1O   ΔE -6.0 ± 0.6 kcal/mol   activation energy 49.8 ± 0.6 kcal/mol
  CC1(C)SC[C@H](S)[C@H]1O   ΔE -20.7 ± 0.6 kcal/mol   activation energy 50.7 ± 0.6 kcal/mol
  CC(C)=CO.S/C=C/S   ΔE 22.4 ± 0.6 kcal/mol   activation energy 56.9 ± 0.6 kcal/mol
  C=C(C)C(O)C(=C)S.S   ΔE 20.9 ± 0.7 kcal/mol   activation energy 75.3 ± 0.8 kcal/mol  (loss of hydrogen sulfide)

---

C=C(N)C(=C)CC(C)(N)O
  C=C(N)C(=C)CC(C)=O.N   ΔE 9.9 ± 0.7 kcal/mol   activation energy 41.8 ± 0.7 kcal/mol  (loss of ammonia)
  C=C(C)C(=C)N.CC(N)=O   ΔE -2.0 ± 0.7 kcal/mol   activation energy 48.3 ± 0.7 kcal/mol
  C=C(N)C(=C)CC(C)=N.O   ΔE 12.3 ± 0.7 kcal/mol   activation energy 51.1 ± 0.7 kcal/mol  (loss of water)
  C=C1C[C@](C)(O)N[C@]1(C)N   ΔE -12.0 ± 0.7 kcal/mol   activation energy 53.3 ± 0.7 kcal/mol
  C=C1C[C@](C)(O)NC[C@H]1N   ΔE -6.9 ± 0.7 kcal/mol   activation energy 60.4 ± 0.7 kcal/mol
  C=C1C[C@](N)(O)C[C@@]1(C)N   ΔE -11.2 ± 0.7 kcal/mol   activation energy 65.1 ± 2.1 kcal/mol
  C/C(N)=C1/CNC(C)(O)C1   ΔE -10.0 ± 0.7 kcal/mol   activation energy 65.3 ± 0.8 kcal/mol
  C.C=C(N)C(=C)CC(N)=O   ΔE -3.9 ± 0.7 kcal/mol   activation energy 82.6 ± 0.7 kcal/mol  (loss of methane)

---

C#CC(C)(C)C[OH2+]
  [CH2+]C(CO)=C(C)C   ΔE -19.3 ± 0.3 kcal/mol   activation energy 12.3 ± 0.3 kcal/mol
  C#CC[C+](C)C.O   ΔE 5.8 ± 0.3 kcal/mol   activation energy 34.8 ± 0.3 kcal/mol  (loss of water)
  C#CC(C)(C)C=[OH+].[H][H]   ΔE 30.1 ± 0.3 kcal/mol   activation energy 67.4 ± 0.3 kcal/mol  (loss of hydrogen)

---

COC#CPC.O=c1[nH]c(F)no1
  CO/C(=C\PC)Oc1nc(F)no1   ΔE -26.5 ± 0.9 kcal/mol   activation energy 15.5 ± 0.9 kcal/mol  (addition)
  COC(=C=PC)N1OC(=O)NC1F   ΔE -21.1 ± 0.9 kcal/mol   activation energy 31.2 ± 0.9 kcal/mol  (addition)
  COC(=C=PC)OC1NC(F)=NO1   ΔE 5.4 ± 0.9 kcal/mol   activation energy 48.7 ± 0.9 kcal/mol  (addition)